Loss of isocyanic acid, calculated (gas phase, no zero-point energy; products apart; closed-shell steps only; from a machine-learned potential, ±3 kJ/mol)

barrier, reaction energy in kJ/mol
- C=C(OC(N)=O)OC(=O)Cl → C=C(O)OC(=O)Cl.N=C=O: 197, 70
- C=C(CC)C(ON)C(N)=O → CC/C(C)=C\ON.N=C=O: 224, 63
- NC(=O)CC(=O)NO → C=C(O)NO.N=C=O: 225, 169
- COC/C(=C/Cl)CC(N)=O → COC/C(C)=C/Cl.N=C=O: 364, 69